Loss of nitrogen: 6 computed examples (gas phase, electronic energies; products apart, ions in contact; closed-shell steps only; machine-learned potential)

barrier, reaction energy in kcal/mol
C[C@@H](N)[C@@H]1OO[C@H](N=N)C1=O>>C[C@@H](N)[C@@H]1OOC=C1O.N#N  13.9 ± 0.8  -41.0 ± 0.8
CN(C=O)C(=O)C(=O)N=N>>C[n+]1coc([O-])c1O.N#N  22.7 ± 0.7  -26.6 ± 0.7
C#CC(C)C(=O)N=N>>C#CC(C)[C]O.N#N  28.0 ± 0.6  0.0 ± 0.6
CCS/C(=C/C(C)O)N=N>>CC[SH+]/[C-]=C/C(C)O.N#N  32.3 ± 0.7  9.9 ± 0.7
[N-]=[N+]=NC1C(=O)NC(=O)C1=[N+]([O-])[O-]>>N#N.N=c1c(=O)[nH]c(=O)c1=[N+]([O-])[O-]  42.2 ± 2.2  -63.1 ± 0.9
C/C=C(\N=N)C(O)NC>>CC/C=C(/O)NC.N#N  77.0 ± 2.1  -52.0 ± 0.6